Loss of acetone: 5 computed examples (gas phase, no zero-point energy; products apart; closed-shell steps only; ±0.6 kcal/mol)

(reaction energy, barrier; kcal/mol)
CC(C)(O)C(O)CF>>CC(C)=O.OCCF  +14  94
C=C(C)O[C@H]1C[C@H](C)CO1>>CC(C)=O.CC1C=COC1  +10  46
CC(C)(O)C(C)(Br)N=O>>C/C(Br)=N/O.CC(C)=O  -7  26
C=C(C)OC(N)(Cl)C(=C)O>>C=C(O)C(=N)Cl.CC(C)=O  -7  33
C=C(C)OC(N)(Cl)C(=C)O>>C=C([O-])C(=[NH2+])Cl.CC(C)=O  +17  42